Calculated reactions, lowest barriers found (gas phase, no zero-point energy; reactants and products apart; ±0.03 eV)

reaction, barrier, reaction energy (eV)
CO/C(N=C=O)=C(/C)Br >> COC1=NC(=O)C1(C)Br  1.33  0.14
CO/C(N=C=O)=C(/C)Br >> C=C(Br)/C(=N\C=O)OC  1.78  0.38
CO/C(N=C=O)=C(/C)Br >> C=O.CC(Br)=C=NC=O  2.88  1.82
CO/C(N=C=O)=C(/C)Br >> CC(C)(Br)C(=O)N=C=O  3.20  -1.35
CO/C(N=C=O)=C(/C)Br >> COC1=NC(=O)CC1Br  3.46  -0.83
CO/C(N=C=O)=C(/C)Br >> C/C(Br)=C1\N=C(O)CO1  3.49  -0.29
Nc1ccccc1.O/C=C/C(F)F >> NC1=C[C@H]([C@@H](C=O)C(F)F)CC=C1  1.79  0.25
Nc1ccccc1.O/C=C/C(F)F >> OC(CC(F)F)Nc1ccccc1  2.06  -0.92
Nc1ccccc1.O/C=C/C(F)F >> N[C@H]1C=CC=C[C@@H]1[C@@H](C=O)C(F)F  2.29  0.40
Nc1ccccc1.O/C=C/C(F)F >> NC1=CC=CCC1O/C=C/C(F)F  2.76  0.70
N/C(=C/S)C(N)(O)CO >> N[C@@](O)(CO)[C@@]1(N)CS1  1.57  -0.03
N/C(=C/S)C(N)(O)CO >> N.N/C(=C/S)C(=O)CO  1.64  0.41
N/C(=C/S)C(N)(O)CO >> N=C(CO)/C(N)=C\S.O  2.37  0.66
N/C(=C/S)C(N)(O)CO >> N=C(CS)C(N)(O)CO  2.65  -0.03